Lowest calculated barriers found (electronic energies, gas phase; ±0.6 kcal/mol)

reaction, reaction energy, barrier (kcal/mol)
CC(C)B1C(O)CN1N >> C=[N+](N)/[B-](=C\O)C(C)C  25.1  50.8
CC(C)B1C(O)CN1N >> CC(C)BC(O)CN=N  30.2  58.4
CC(C)B1C(O)CN1N >> CC(C)BC(O)/C=N/N  23.9  61.1
CC(C)B1C(O)CN1N >> CC(C)B(C=O)N(C)N  -9.7  78.7